Lowest calculated barriers found (gas phase, no zero-point energy; products apart; closed-shell steps only; from a machine-learned potential)

Reactions of CO[C@H]1C[C@]2(Br)C[C@H]1N2C

| product | barrier (kcal/mol) | reaction energy (kcal/mol) | kind |
|---|---|---|---|
| C=C1C[C@H](OC)[C@H](Br)N1C | 46 ± 1 | -22 ± 1 |  |

---

Reactions of C=C(CCCC)PC

| product | barrier (kcal/mol) | reaction energy (kcal/mol) | kind |
|---|---|---|---|
| CCCCC1CP1C | 54 ± 2 | -3 ± 1 |  |
| CCCC/C(C)=P\C | 58 ± 1 | -2 ± 1 | [1,3] hydrogen shift |
| CCCC/C(C)=P/C | 71 ± 1 | -2 ± 1 | [1,3] hydrogen shift |
| CP[C@]1(C)CC[C@@H]1C | 97 ± 1 | 2 ± 1 |  |
| C=C=PC.CCCC | 98 ± 2 | 30 ± 1 |  |

---

Reactions of C#C/C(C)=C(\N)O

| product | barrier (kcal/mol) | reaction energy (kcal/mol) | kind |
|---|---|---|---|
| C=C=C(C)C(=N)O | 42 ± 1 | -9 ± 1 | [1,5] hydrogen shift |
| C#CC(C)=C=N.O | 66 ± 1 | 28 ± 1 | loss of water |

---

Reactions of C[C@H]1[C@H](C)N(C)[C@H]1Cl

| product | barrier (kcal/mol) | reaction energy (kcal/mol) | kind |
|---|---|---|---|
| C=C[C@H](C)[C@H](Cl)NC | 70 ± 2 | -1 ± 1 |  |
| C[C@@H]1N(C)C[C@@]1(C)Cl | 71 ± 1 | 2 ± 1 |  |